Calculated relative energies of isomers, kJ/mol (gas phase, no zero-point energy; best shapes found; ±3 kJ/mol)

isomer,energy
C/C=C(\F)C(C)(N)C(C)=O,0
C=C(O)C(C)(N)/C(F)=C/C,46
C/C=C(\F)[C@]1(C)N[C@]1(C)O,77

isomer,energy
CC(=O)Oc1cn[nH]n1,0
CC(=O)Oc1cnn[nH]1,21
CC(=O)OC1C=NN=N1,126
C=C(O)Oc1cnn[nH]1,141
CC(=O)[OH+]c1cn[n-]n1,298

isomer,energy
C=C(N)/C(N)=C/C,0
CC1CC(N)=C1N,40
CC(C)C(N)=C=N,64
CCCC(N)=C=N,68

isomer,energy
CC1=CC(C)SC1(Cl)Cl,0
C/C(=C\C(C)Cl)C(=S)Cl,40
C/C=C\C(C)(Cl)C(=S)Cl,77
C=C[C@H]1[C@@](C)(Cl)[C@]1(S)Cl,122

isomer,energy
O=C1NSPC(=C=CBr)N1,0
OC1=NSPC(/C=C\Br)=N1,0
OC1=NSP2=C(CBr)C=2N1,51
OC1=NSPC(=C=CBr)N1,54
NC(=C=CBr)PSN=C=O,63

isomer,energy
C=C(C)/C(C)=N\P,0
CC/C=C(\C)N=P,16
C/C(=N/P)C1CC1,27
C=C(NP)C1CC1,35
CC(N=P)C1CC1,64
C/C(=[NH+]/[PH-])C1CC1,88

isomer,energy
[N-]=[N+]=NC(=O)CC=O,0
[N-]=[N+]=N/C(O)=C/C=O,6
O=CCc1nnno1,57
O=C=N/N=N\CC=O,76

isomer,energy
CC1CNC=C1CP,0
C[C@H]1CNC[C@@]12CP2,12
C[C@H]1CN[C][C@H]1CP,125

isomer,energy
CCC/C(S)=C\NSC,0
CCCC(=S)CNSC,0
CC/C=C(\S)CNSC,16

isomer,energy
CC1=C(C)C(=O)P(C)CO1,0
CC#CC(OC)P(C)C=O,205
COC1=C=C(C)OCP1C,217